Lowest calculated barriers found (electronic energies, gas phase; products apart; ±3 kJ/mol)

Reactant: C#C/C=C1/NC(C)(F)NO1
Product: C#C/C=C1/NC(C)=NO1.F
Barrier: 128 kJ/mol
Reaction energy: -7 kJ/mol

Reactant: C#C/C=C1/NC(C)(F)NO1
Product: C#CCC1=NC(C)(F)NO1
Barrier: 257 kJ/mol
Reaction energy: -36 kJ/mol

Reactant: C#C/C=C1/NC(C)(F)NO1
Product: C#C/C=C1/[N-]C(C)(F)[NH2+]O1
Barrier: 274 kJ/mol
Reaction energy: 139 kJ/mol

Reactant: C#C/C=C1/NC(C)(F)NO1
Product: C=C=CC1=[NH+]C(C)(F)[N-]O1
Barrier: 304 kJ/mol
Reaction energy: 48 kJ/mol

Reactant: C#C/C=C1/NC(C)(F)NO1
Product: C#CC=C=NC(C)(F)NO
Barrier: 326 kJ/mol
Reaction energy: 95 kJ/mol